Computed reactions and their energies (electronic energies, gas phase; reactants and products apart; ±0.5 kcal/mol)

CO[CH:1](C#N)[S:2][NH2:3] → CO[C:1](C#N)=[S:2].[NH3:3] (loss of ammonia): broken C1–H4, S2–N3; formed N3–H4; energy change -3 kcal/mol

C[O:1][CH:2](C#N)S[NH2:3] → C[OH:1].N#C[CH-:2][S+]=[NH:3] (loss of methanol): broken O1–C2, N3–H4; formed O1–H4; energy change 30 kcal/mol

NS[CH:3](C#[N:4])[O:2][CH3:1] → NS[CH:3]=C=[NH:4].[CH2:1]=[O:2] (loss of formaldehyde): broken C1–H5, O2–C3; formed N4–H5; energy change 32 kcal/mol

CO[CH:1]([C:2]#N)[S:3][NH2:4] → CO[CH:1]([S:3][C:2]#N)[NH2:4] (rearrangement): broken C1–C2, S3–N4; formed C1–N4, C2–S3; energy change -10 kcal/mol

COC(S[NH2:3])[C:1]#[N:2] → COC1S[NH:3][C:1]1=[NH:2] (rearrangement): broken N3–H4; formed C1–N3, N2–H4; energy change 13 kcal/mol

N#C[CH:3](SN)[O:2][CH3:1] → N#C[C:3](SN)=[O:2].[CH4:1] (loss of methane): broken C1–O2, C3–H4; formed C1–H4; energy change -7 kcal/mol

---

C/[CH:1]=C(\Cl)N=[O:2].P[CH:4]=[CH2:3] → C[C@@H:1]1C(Cl)=N[O:2][C@@H:4](P)[CH2:3]1 ([4+2] cycloaddition): formed C1–C3, O2–C4; energy change -45 kcal/mol

C/[CH:1]=C(\Cl)N=[O:2].P[CH:4]=[CH2:3] → C[C@@H:1]1C(Cl)=N[O:2][CH2:3][C@H:4]1P ([4+2] cycloaddition): formed C1–C4, O2–C3; energy change -45 kcal/mol

C/C=C(\Cl)[N:1]=O.C=C[PH2:2] → C=C[PH:2][NH+:1]([O-])/C(Cl)=C/C (addition): broken P2–H3; formed N1–P2, N1–H3; energy change -5 kcal/mol

C(=[CH2:3])[PH2:4].C/[CH:1]=[C:2](\Cl)N=O → C[CH2:1][C:2](Cl)(N=O)[CH2:3]C=[PH:4] (addition): broken P4–H5; formed C1–H5, C2–C3; energy change -24 kcal/mol

O=N/[C:2](Cl)=C/[CH3:1].P[CH:4]=[CH2:3] → O=N[C:2](Cl)(C=[CH2:1])[CH2:3][CH2:4]P (addition): broken C1–H5; formed C2–C3, H5–C4; energy change -18 kcal/mol